Addition: 6 computed examples (gas phase, electronic energies; relative to separate molecules)

reaction energy, barrier in kJ/mol
- C#CC(O)[SiH3].CC(=O)C1=CS1 → C=C(OC(=C)C(O)[SiH3])C1=CS1: -92 ± 3, 142 ± 3
- C=CC1CCC1.C=CN(C)C → CN(C)CCCC=C1CCC1: -79 ± 3, 156 ± 3
- C=CCC.O=CO → C/C=C/CC(O)O: -20 ± 1, 165 ± 1
- C#CSCCC.C[SiH2]/C=C\O → CCCS[C]C[SiH](C)/C=C\O: -34 ± 3, 166 ± 3
- C=CN.O → CC(N)O: -66 ± 1, 183 ± 1
- C=C.C=CC(=C)OC → C=C=C(CCC)OC: -42 ± 1, 188 ± 1